Isomers, calculated energies in kJ/mol (gas phase, no zero-point energy; best shapes found; machine-learned potential, ±2 kJ/mol)

C/N=C/NC(=O)CCS  0
CN/C=N/C(=O)CCS  2
CN/C=N/C1(O)CCS1  77
CN/C=N/C1CCSO1  100
CN/C=[NH+]/C([O-])=C/CS  134

---

CC/C(CN)=C(/C)C=O  0
CCC1=CC(OC)NC1  24
CCC(=C=COC)CN  140

---

CC(=O)CC/C=N/P  0
C=C1CCC(NP)O1  7
C=C(O)CC/C=N/P  40
C=C(CCC=N)OP  41

---

C/C(N)=C\C(=O)F  0
C/C(F)=C\C(N)=O  24
CC1(F)CC(=O)N1  30
CC(N)(F)C=C=O  87